Calculated barriers (electronic energies, gas phase; relative to the pair in contact; from a machine-learned potential)

reactant: CC#CC(C)=N.[C-]#N
product: CC([NH-])=C=C(C)C#N
barrier: 60 ± 2 kJ/mol

reactant: N=CCCl.[C-]#N
product: N#CCC=N.[Cl-]
barrier: 50 ± 2 kJ/mol

reactant: N=CCCl.[C-]#N
product: C#N.[NH-]/C=C/Cl
barrier: 70 ± 2 kJ/mol

reactant: N=CCCl.[C-]#N
product: C=CNC#N.[Cl-]
barrier: 165 ± 2 kJ/mol

reactant: N=CCCl.[C-]#N
product: C#N.CCl.[C-]#N
barrier: 176 ± 2 kJ/mol

reactant: CC(=N)CCl.[CH2-]C#N
product: CC(=N)CCC#N.[Cl-]
barrier: 22 ± 2 kJ/mol

reactant: CC(=N)CCl.[CH2-]C#N
product: C/C([NH-])=C/Cl.CC#N
barrier: 36 ± 2 kJ/mol

reactant: CC(=N)CCl.[CH2-]C#N
product: C/C([NH-])=C\Cl.CC#N
barrier: 42 ± 2 kJ/mol

reactant: CC(=N)CCl.[CH2-]C#N
product: C=C([NH-])CCl.CC#N
barrier: 67 ± 2 kJ/mol

reactant: CC(=N)c1ccc(C(F)(F)F)cc1.[CH2-]C#N
product: C/C([NH-])=C1/C=CC(C(F)(F)F)=CC1CC#N
barrier: 44 ± 5 kJ/mol

reactant: CC(=N)c1ccc(C(F)(F)F)cc1.[CH2-]C#N
product: CC(=N)C1(CC#N)C=C[C-](C(F)(F)F)C=C1
barrier: 45 ± 5 kJ/mol

reactant: CC=N.O=P([O-])(O)O
product: CC(N)OP(=O)([O-])O
barrier: 60 ± 2 kJ/mol

reactant: CC=N.O=P([O-])(O)O
product: C=CN.O=P([O-])(O)O
barrier: 84 ± 2 kJ/mol

reactant: CC=N.O=P([O-])(O)O
product: CC1NP([O-])(O)(O)O1
barrier: 161 ± 2 kJ/mol

reactant: CC=N.O=P([O-])(O)O
product: C.O=P(O)(O)O.[C-]#N
barrier: 273 ± 2 kJ/mol

reactant: N=CC[N+](=O)[O-].O=P([O-])(O)O
product: NC(C[N+](=O)[O-])OP(=O)([O-])O
barrier: 51 ± 3 kJ/mol

reactant: N=CC[N+](=O)[O-].O=P([O-])(O)O
product: C=[N+]([O-])[O-].N=COP(=O)(O)O
barrier: 126 ± 4 kJ/mol

reactant: N=CC[N+](=O)[O-].O=P([O-])(O)O
product: N=CC[N+]([O-])(O)OP(=O)([O-])O
barrier: 142 ± 3 kJ/mol

reactant: N=CC[N+](=O)[O-].O=P([O-])(O)O
product: C=C=N.O=N[O-].O=P(O)(O)O
barrier: 229 ± 3 kJ/mol

reactant: N=CC[N+](=O)[O-].O=P([O-])(O)O
product: N=CCOP(=O)(O)O.O=N[O-]
barrier: 254 ± 3 kJ/mol

reactant: N=CC[N+](=O)[O-].O=P([O-])(O)O
product: N=CCOP(=O)([O-])O.O=[NH+][O-]
barrier: 260 ± 3 kJ/mol

reactant: N=CCc1ccccc1.O=P([O-])(O)O
product: NC(Cc1ccccc1)OP(=O)([O-])O
barrier: 69 ± 4 kJ/mol

reactant: N=CCc1ccccc1.O=P([O-])(O)O
product: N/C=C/c1ccccc1.O=P([O-])(O)O
barrier: 71 ± 4 kJ/mol

reactant: CC(C)(C)CC=N.[F-]
product: CC(C)(C)/C=C\[NH-].F
barrier: 15 ± 2 kJ/mol

reactant: CC(C)(C)CC=N.[F-]
product: CC(C)(C)C.F.[C-]#N
barrier: 189 ± 3 kJ/mol

reactant: CC(C)(C)CC=N.[F-]
product: C=C(C)C.C=C[NH-].F
barrier: 202 ± 2 kJ/mol

reactant: CC(C)(C)CC=N.[F-]
product: N=CF.[CH2-]C(C)(C)C
barrier: 242 ± 2 kJ/mol

reactant: N=CCc1ccc(Cl)cc1.[F-]
product: F.[NH-]/C=C/c1ccc(Cl)cc1
barrier: 28 ± 3 kJ/mol

reactant: N=CCc1ccc(Cl)cc1.[F-]
product: N=CF.[CH2-]c1ccc(Cl)cc1
barrier: 162 ± 3 kJ/mol

reactant: N=CCc1ccc(Cl)cc1.[F-]
product: N=CCC(=C/C=[C-]/Cl)/C=C/F
barrier: 360 ± 3 kJ/mol

reactant: C#CCC=N.[F-]
product: [CH-]=C(F)CC=N
barrier: 61 ± 2 kJ/mol

reactant: CC(=N)c1ccc(C#N)cc1.[F-]
product: CC(=N)C1=CC(F)[C-](C#N)C=C1
barrier: 57 ± 4 kJ/mol

reactant: CC(=N)c1ccc(C#N)cc1.[F-]
product: CF.N#Cc1ccc([C-]=N)cc1
barrier: 409 ± 4 kJ/mol

reactant: CC#CC(C)=N.[F-]
product: C=C=C=C(C)[NH-].F
barrier: 3 ± 2 kJ/mol

reactant: CC#CC(C)=N.[F-]
product: C=C([NH-])C#CC.F
barrier: 30 ± 2 kJ/mol

reactant: CC#CC(C)=N.[F-]
product: C/[C-]=C(\F)C(C)=N
barrier: 52 ± 2 kJ/mol

reactant: CC#CC(C)=N.[F-]
product: CC([NH-])=C=C(C)F
barrier: 54 ± 2 kJ/mol

reactant: CC#CC(C)=N.[F-]
product: CC(=N)F.[C-]#CC
barrier: 165 ± 2 kJ/mol